Easiest reactions found, calculated (electronic energies, gas phase; relative to separate molecules; from a machine-learned potential, ±3 kJ/mol)

reaction, barrier, reaction energy (kJ/mol)
C=C1CSN1C.NC1CN=CN1 >> CN1SC=C1C[C@H]1NC[C@@H](N)N1  152  -46
C=C1CSN1C.NC1CN=CN1 >> CN1SC[C@H]1C[C@@H]1N=C[C@H](N)N1  181  -69
C=C1CSN1C.NC1CN=CN1 >> CN1SC[C@H]1CN1C=N[C@H](N)C1  221  -68
C=NCC=N.CC(=N)C(C)=O >> CC(=N)C(C)(O)C/N=C/C=N  133  -83
C=NCC=N.CC(=N)C(C)=O >> C=C(NN(C)CC=N)C(C)=O  210  23
C=NCC=N.CC(=N)C(C)=O >> C=NCC(=N)N/C(C)=C(/C)O  225  -94